Computed reactions and their energies (gas phase, no zero-point energy; machine-learned potential, ±2 kJ/mol)

# O=CN1COC=C1S

| product | reaction energy (kJ/mol) | kind |
|---|---|---|
| O/C=N/COC=C=S | 123 |  |
| O=C[NH+]1COC=C1[S-] | 141 | [1,3] hydrogen shift |
| SC1=COCC2ON12 | 237 |  |